Isomers by computed energy, eV (gas phase, no zero-point energy; best shapes found; from a machine-learned potential)

CP1CCC(O)C1 < CP(C)CCC=O < CCP(C)CC=O < CP(C)C/C=C/O < CP(C)OC1CC1 < C=COCP(C)C
0.00, 0.30 ± 0.02, 0.31 ± 0.02, 0.64 ± 0.02, 0.74 ± 0.02, 1.09 ± 0.02

O=C(F)C(=S)S < O=C1SC1(F)S < FC1(S)OC1=S
0.00, 1.03 ± 0.02, 1.62 ± 0.02

C[Si](C)(C)O[C@@H]1C[C@H]1CF < C[Si]1(C)C[C@@H](CF)[C@@H](O)C1 < C[Si](C)(CC=O)CCCF < C[Si](C)(C)CC(C=O)CF < C[C@@H](C=O)[C@@H](F)[Si](C)(C)C < C[Si](C)(C)C/C(=C/O)CF
0.00, 0.13 ± 0.03, 0.27 ± 0.03, 0.37 ± 0.03, 0.47 ± 0.03, 0.62 ± 0.03

O=C1CC(CCl)CO1 < OC1CC(CCl)=CO1 < O=CCCC(Cl)C=O ≈ O=CCC(C=O)CCl < O[C@@H]1OC=C[C@H]1CCl < O[C@@H]1OC=C[C@@H]1CCl < O=CC/C(=C\O)CCl < O=CC/C(=C/O)CCl
0.00, 0.94 ± 0.02, 0.96 ± 0.02, 0.96 ± 0.02, 0.98 ± 0.03, 1.04 ± 0.02, 1.14 ± 0.02, 1.24 ± 0.02

C/C(=C/C=O)CC(C)C < CC(C)[C@@H]1OC=C[C@H]1C < C/C(=C/C(C)C)CC=O < CC(C)[C@@H]1[OH+][C-]=C[C@H]1C < C[C-]1C=C[OH+]C1C(C)C
0.00, 0.03 ± 0.02, 0.15 ± 0.02, 3.13 ± 0.02, 3.29 ± 0.02

O=C1CCCC1CCO < C=CC[C@@H]1CCO[C@H]1O ≈ O=CC1CCCOCC1 < OCC[C@@H]1C=CC[C@@H]1O < CC1CC(CCO)=CO1 < C=CCC(C=O)CCO < C=CC/C(=C/O)CCO
0.00, 0.75 ± 0.02, 0.75 ± 0.02, 0.79 ± 0.02, 0.87 ± 0.02, 1.14 ± 0.02, 1.45 ± 0.02

CC(S)C=O < O=CCCS < C[C@@H]1S[C@H]1O < C[C@@H]1S[C@@H]1O < C/C(S)=C\O < C[C@@H]1O[C@H]1S
0.00, 0.04 ± 0.02, 0.27 ± 0.02, 0.29 ± 0.02, 0.32 ± 0.02, 0.92 ± 0.02

NCC(C=O)Cc1ccc(F)cc1 < O=C[C@@H]1CN[C@H]2C=C(F)C=C[C@@H]2C1 < O=C[C@@H]1CN[C@@]2(C=CC(F)=CC2)C1 < NC[C@@H]1CC2=C[C@H]3C(F)=C[C@@H]2O[C@@H]13
0.00, 0.87 ± 0.04, 0.96 ± 0.04, 3.41 ± 0.04

C1C[C@@H]2C[C@H]1CO2 < C=CC(C)CC=O < COC1CC=CC1
0.00, 0.47 ± 0.01, 0.62 ± 0.01

NCCC(C=C=O)CBr < NCCC1(CBr)CC1=O < NCCC1(CBr)C=C1O
0.00, 0.71 ± 0.03, 1.61 ± 0.03